Calculated reactions and barriers (electronic energies, gas phase; closed-shell steps only; from a machine-learned potential)

reactant: C/C=C/[C:1](N)=C(\OC#N)[O:2][CH3:3]
product: C/C=C/[C:1](N)(C(OC#N)=[O:2])[CH3:3]
bonds: broken O2-C3; formed C1-C3
barrier: 37.6 ± 2.1 kcal/mol
reaction energy: -28.8 ± 0.8 kcal/mol

reactant: C[C@@]12C[NH:2][C@:1]1(C)[NH:3]O2
product: CC1(C[NH2:2])O[N:3]=[C:1]1C
bonds: broken C1-N2, N3-H4; formed N2-H4
barrier: 52.0 ± 0.6 kcal/mol
reaction energy: -20.3 ± 0.6 kcal/mol